Lowest calculated barriers found (gas phase, electronic energies; reactants and products apart; machine-learned potential, ±2 kJ/mol)

product, reaction energy, barrier (kJ/mol)

C=C/C=C\N(C)C.[SiH4]
C/C=C\C([SiH3])N(C)C	-95	156

* * *

C=C/C=C/N(C)C.[SiH4]
CN(C)C/C=C\C[SiH3]	-90	129
C/C=C\C([SiH3])N(C)C	-77	137
C=CC([SiH3])CN(C)C	-81	203
C=CCC([SiH3])N(C)C	-63	255

* * *

C=CN(C)C.[SiH4]
C[CH-][N+](C)(C)[SiH3]	152	175
CN(C)CC[SiH3]	-105	185
C=C.CN(C)[SiH3]	-63	222
C=C([SiH3])N(C)C.[H][H]	28	299
C=CN(C)C[SiH3].[H][H]	39	335